Calculated reactions, lowest barriers found (gas phase, no zero-point energy; reactants and products apart; closed-shell steps only; machine-learned potential)

**C=CCC(N)=O.CC(CBr)N=O**

| product | reaction energy (kcal/mol) | barrier (kcal/mol) | kind |
|---|---|---|---|
| C=CCC(N)(O)O/N=C(\C)CBr | -18.0 ± 0.8 | 25.4 ± 0.9 | addition |
| C=CC[C@@](N)(O)[C@@H](Br)[C@H](C)N=O | 3.4 ± 0.8 | 67.6 ± 0.8 | addition |

**C/C=C(/C)NC(C=O)CCN**

| product | reaction energy (kcal/mol) | barrier (kcal/mol) | kind |
|---|---|---|---|
| C/C=C(C)\N=C\CCN.[C-]#[O+].[H][H] | 30.7 ± 0.8 | 72.6 ± 0.8 |  |
| C/C=C(C)\N=C\C=O.CCN | 17.0 ± 0.8 | 107.8 ± 0.8 |  |

**NC(=S)C1CNC1**

| product | reaction energy (kcal/mol) | barrier (kcal/mol) | kind |
|---|---|---|---|
| N=C(S)C1CNC1 | 14.7 ± 0.5 | 41.2 ± 0.5 | [1,3] hydrogen shift |
| C=NC/C=C(/N)S | 11.1 ± 0.5 | 41.6 ± 0.5 |  |
| C=[NH+]C/C=C(/N)[S-] | 23.4 ± 0.5 | 41.6 ± 0.5 | ring opening |
| NC1=CCNCS1 | -5.8 ± 0.5 | 44.3 ± 0.5 | [1,3] shift of a group |
| C1CNC1.N=C=S | 21.0 ± 0.5 | 94.4 ± 0.5 |  |

**N=C=C(CON)N1CC1**

| product | reaction energy (kcal/mol) | barrier (kcal/mol) | kind |
|---|---|---|---|
| C=C/N=C(\C=N)CON | -25.3 ± 0.6 | 38.0 ± 2.1 |  |
| N=CC(CO[NH-])=[N+]1CC1 | 26.4 ± 2.1 | 50.1 ± 2.1 | [1,5] hydrogen shift |